Lowest calculated barriers found (gas phase, no zero-point energy; products apart; closed-shell steps only; from a machine-learned potential)

Reactions of C=C1OCC(C)C1=O
→ C[C@@]12C[C@@H](CO1)C2=O: reaction energy 18.9 ± 0.3 kcal/mol; barrier 76.7 ± 0.4 kcal/mol
→ C=C1OCC(C)=C1O: reaction energy 5.9 ± 0.3 kcal/mol; barrier 77.7 ± 0.4 kcal/mol
→ C=C(C)C(=O)C(=C)O: reaction energy 4.2 ± 0.3 kcal/mol; barrier 78.8 ± 0.3 kcal/mol
→ C=C(C=O)O/C=C/C: reaction energy 23.4 ± 0.3 kcal/mol; barrier 83.3 ± 0.3 kcal/mol
→ C=CCOC(=C)C=O: reaction energy 27.2 ± 0.3 kcal/mol; barrier 83.5 ± 0.3 kcal/mol
→ C=C1OC[C@@H]2C[C@]12O: reaction energy 21.1 ± 0.3 kcal/mol; barrier 83.5 ± 2.0 kcal/mol

Reactions of C=CC(=C)CNN
→ NNCC1=CCC1: reaction energy 8.7 ± 0.5 kcal/mol; barrier 45.7 ± 0.5 kcal/mol
→ C=C1CNNC1C: reaction energy -13.7 ± 0.5 kcal/mol; barrier 59.0 ± 0.5 kcal/mol
→ C=CC(=C)C=N.N: reaction energy -15.0 ± 0.5 kcal/mol; barrier 65.6 ± 0.5 kcal/mol

Reactions of C1O[C@@H]2NO[C@H]1O2
→ OCC1OC=NO1: reaction energy -8.3 ± 0.5 kcal/mol; barrier 48.5 ± 0.5 kcal/mol
→ NC(=O)OCC=O: reaction energy -63.5 ± 0.5 kcal/mol; barrier 58.5 ± 0.6 kcal/mol
→ CO/C=N\OC=O: reaction energy -3.6 ± 0.5 kcal/mol; barrier 78.1 ± 0.5 kcal/mol

Reactions of C[C@H](CCl)[C@@H](C)S
→ C=C(C)C(C)S.Cl: reaction energy 17.2 ± 0.5 kcal/mol; barrier 60.2 ± 0.5 kcal/mol
→ C/C=C(/C)CCl.S: reaction energy 20.3 ± 0.5 kcal/mol; barrier 70.2 ± 0.5 kcal/mol
→ C=CC(C)CCl.S: reaction energy 22.6 ± 0.5 kcal/mol; barrier 71.8 ± 0.5 kcal/mol
→ CC[C@H](Cl)[C@@H](C)S: reaction energy -0.6 ± 0.5 kcal/mol; barrier 74.1 ± 0.5 kcal/mol
→ C.CC(C=S)CCl: reaction energy 20.6 ± 0.5 kcal/mol; barrier 90.6 ± 2.1 kcal/mol
→ CC(C)C(S)CCl: reaction energy 0.9 ± 0.5 kcal/mol; barrier 96.2 ± 0.5 kcal/mol

Reactions of C=C1OC[C@@H](F)[C@]12C[C@H]2N
→ C=C1OCC=C1CC=N.F: reaction energy -1.4 ± 0.7 kcal/mol; barrier 35.6 ± 0.7 kcal/mol
→ C=C1OCC(F)/C1=C\CN: reaction energy -3.4 ± 0.7 kcal/mol; barrier 54.0 ± 0.7 kcal/mol
→ C=C1OC=C[C@]12C[C@H]2N.F: reaction energy 10.8 ± 0.7 kcal/mol; barrier 58.7 ± 0.7 kcal/mol

Reactions of COC/C=C(/CSC)SS
→ C=C(CCOC)SS.C=S: reaction energy 27.6 ± 0.7 kcal/mol; barrier 43.4 ± 0.7 kcal/mol
→ CO/C=C/C(=S)CSC.S: reaction energy 11.3 ± 0.7 kcal/mol; barrier 48.8 ± 0.7 kcal/mol
→ COCC(S)C(=S)CSC: reaction energy 0.1 ± 0.7 kcal/mol; barrier 52.1 ± 2.1 kcal/mol
→ C=CC(CSC)SS.C=O: reaction energy 11.5 ± 0.7 kcal/mol; barrier 53.3 ± 0.7 kcal/mol
→ COCCC1(CSC)SS1: reaction energy -4.9 ± 0.7 kcal/mol; barrier 54.4 ± 0.7 kcal/mol
→ COCCC(CSC)=S=S: reaction energy -0.6 ± 0.7 kcal/mol; barrier 59.9 ± 2.1 kcal/mol
→ C=C(/C=C/OC)SS.CS: reaction energy 17.0 ± 0.7 kcal/mol; barrier 72.7 ± 0.7 kcal/mol
→ C=C/C(=C\SC)SS.CO: reaction energy 11.7 ± 0.7 kcal/mol; barrier 76.6 ± 0.7 kcal/mol